Easiest reactions found, calculated (electronic energies, gas phase; relative to separate molecules; products apart, ions in contact; closed-shell steps only)

Reactions of CC(C)CCCC(=O)N=[N+]=[N-]

| product | reaction energy (kcal/mol) | barrier (kcal/mol) | kind |
|---|---|---|---|
| CC(C)CCCc1nnno1 | 12.7 ± 0.8 | 18.9 ± 0.8 | ring closure (ring of 5) |
| CC(C)CCCN=C=O.N#N | -52.8 ± 0.8 | 27.2 ± 0.8 | loss of nitrogen |
| CC(C)CCC=C=O.[N-]=[N+]=N | 35.6 ± 0.8 | 59.1 ± 0.8 |  |
| CC(C)CCC/N=N\N=C=O | 17.3 ± 0.8 | 74.8 ± 0.8 | [1,4] shift of a group |

Reactions of [N-]=[N+]=NC(=O)CCC[N+](=O)[O-]

| product | reaction energy (kcal/mol) | barrier (kcal/mol) | kind |
|---|---|---|---|
| N#N.O=C=NCCC[N+](=O)[O-] | -51.8 ± 0.8 | 27.9 ± 0.8 | loss of nitrogen |
| [N-]=[N+]=N[N+](=O)CCCC(=O)[O-] | 36.6 ± 0.8 | 54.2 ± 0.8 |  |
| C=CC(=O)N=[N+]=[N-].C=[N+]([O-])O | 39.4 ± 0.8 | 56.1 ± 0.8 |  |
| O=C=CCC[N+](=O)[O-].[N-]=[N+]=N | 35.5 ± 0.8 | 63.4 ± 0.8 |  |
| [N-]=[N+]=NC(=O)CCCON=O | 1.7 ± 0.8 | 63.8 ± 0.8 | [1,2] shift of a group |
| [N-]=[N+]=NC(=O)CC/C=[N+](\[O-])O | 10.7 ± 0.8 | 65.8 ± 0.8 | [1,3] hydrogen shift |

Reactions of C/C(=N\CF)C1CNC1

| product | reaction energy (kcal/mol) | barrier (kcal/mol) | kind |
|---|---|---|---|
| C=NC/C=C(/C)NCF | -10.8 ± 0.6 | 38.6 ± 0.6 |  |
| F.[CH]/N=C(\C)C1CNC1 | 42.2 ± 0.6 | 50.3 ± 0.6 | loss of hydrogen fluoride |

Reactions of [BH3-][N+]#CCc1ccc(C)cc1

| product | reaction energy (kcal/mol) | barrier (kcal/mol) | kind |
|---|---|---|---|
| [BH3-][N+]1=C2C[C@@]23C=C[C@]1(C)C=C3 | 78.0 ± 0.8 | 83.0 ± 0.8 |  |
| [BH3-][N+]#CCC1=C[C@H]2C[C@H]2C=C1 | 36.7 ± 0.8 | 88.2 ± 2.2 |  |

Reactions of C=C1CCO1.Cn1[nH]c(=O)sc1=O

| product | reaction energy (kcal/mol) | barrier (kcal/mol) | kind |
|---|---|---|---|
| Cn1nc(OC2(C)CCO2)sc1=O | -20.3 ± 0.9 | 15.7 ± 0.9 | addition |
| Cn1c(=O)sc(=O)n1C1(C)CCO1 | -24.5 ± 0.9 | 24.5 ± 0.9 | addition |

Reactions of CCCP(C)C

| product | reaction energy (kcal/mol) | barrier (kcal/mol) | kind |
|---|---|---|---|
| C=CC.CPC | 28.2 ± 0.4 | 76.4 ± 0.5 | loss of propene |
| C=PC.CCC | 29.3 ± 0.4 | 96.6 ± 0.4 |  |
| C.CC/C=P/C | 24.4 ± 0.4 | 98.1 ± 0.4 | loss of methane |

Reactions of CC(=O)/C(=C\O)CS

| product | reaction energy (kcal/mol) | barrier (kcal/mol) | kind |
|---|---|---|---|
| C/C(O)=C(/C=O)CS | 1.6 ± 0.6 | 5.2 ± 0.6 | [1,5] hydrogen shift |
| CC(=O)[C@H]1CS[C@@H]1O | 9.9 ± 0.6 | 58.6 ± 0.6 |  |

Reactions of CCCCC(C)C

| product | reaction energy (kcal/mol) | barrier (kcal/mol) | kind |
|---|---|---|---|
| C.C/C=C/CCC | 19.5 ± 0.3 | 95.0 ± 2.0 | loss of methane |
| C=CC.CCCC | 23.8 ± 0.3 | 114.2 ± 0.3 | loss of propene |

Reactions of CSC(C)P(C)F

| product | reaction energy (kcal/mol) | barrier (kcal/mol) | kind |
|---|---|---|---|
| C/P=C(/C)SC.F | 34.3 ± 0.5 | 64.1 ± 0.5 | loss of hydrogen fluoride |
| CC=P(C)(F)SC | 8.4 ± 0.5 | 66.7 ± 2.1 | [1,2] shift of a group |
| C=PC(C)SC.F | 40.7 ± 0.5 | 68.2 ± 0.5 | loss of hydrogen fluoride |
| C=CP(C)F.CS | 24.0 ± 0.5 | 72.4 ± 0.5 | loss of methanethiol |

Reactions of COC(ON)N(C)O

| product | reaction energy (kcal/mol) | barrier (kcal/mol) | kind |
|---|---|---|---|
| C=NC(OC)ON.O | -21.1 ± 0.6 | 63.5 ± 0.6 | loss of water |
| C/N=C(/OC)ON.O | -30.6 ± 0.6 | 69.9 ± 0.6 | loss of water |

Reactions of C=CC=C=S.CCC(O)NP

| product | reaction energy (kcal/mol) | barrier (kcal/mol) | kind |
|---|---|---|---|
| C=C/C=C/[S-].CCC(O)[NH+]=P | 11.7 ± 2.1 | 16.5 ± 2.2 | hydrogen transfer between molecules |
| C/C=C/C#[S+].CCC(O)N[PH-] | 25.3 ± 2.1 | 32.1 ± 2.1 | hydrogen transfer between molecules |
| C=CCC(=S)OC(CC)NP | -30.1 ± 0.8 | 49.0 ± 0.8 | addition |

Reactions of C=CN1CCC[C@H](C)[C@H]1CCl

| product | reaction energy (kcal/mol) | barrier (kcal/mol) | kind |
|---|---|---|---|
| C=CN1CCCC(C)C1=C.Cl | 16.6 ± 0.8 | 59.1 ± 0.8 | loss of hydrogen chloride |
| C=CC[C@H](C)[C@@H](CCl)/N=C/C | 12.6 ± 0.8 | 71.3 ± 2.2 |  |
| C=CC[C@H](C)[C@@H](CCl)/N=C\C | 14.2 ± 0.8 | 72.0 ± 0.8 |  |
| C=CN(/C=C/Cl)CCCCC | 20.9 ± 0.8 | 114.3 ± 0.8 |  |
| ClCC1C2CCCN1CCC2 | -7.8 ± 0.8 | 119.5 ± 0.8 |  |